Calculated reactions, lowest barriers found (gas phase, no zero-point energy; relative to the pair in contact; from a machine-learned potential, ±0.8 kcal/mol)

product, barrier, reaction energy (kcal/mol)

# C=[N+]([O-])[O-].CC#Cc1ccco1
C=[N+]([O-])O/C=C/C=C(\[O-])C#CC	47.0	14.4